[1,4] shift of a group, calculated barrier and reaction energy (gas phase, no zero-point energy; closed-shell steps only; machine-learned potential, ±0.5 kcal/mol)

(barrier, reaction energy; kcal/mol)
NCSB(N)CN | NC[NH2+]C[B-](N)=S | 43 | 8
CO/C(=N\N)OBr | C[NH2+]/N=C(\[O-])OBr | 49 | -11
C=CN(CF)SCO | OCC/C=[N+](\[S-])CF | 52 | 3
CNSC1(C(C)=O)CCS1 | CC(=O)C1([S-])CC[NH+](C)S1 | 60 | 10